Calculated start, saddle point and product (gas phase, no zero-point energy; ±3 kJ/mol)

N#CC(O)CC(F)(F)F → N#C/C=C/C(F)(F)F.O (loss of water)

Start (Å)
C -0.745 0.616 0.137
O -1.902 -0.184 0.085
C -0.940 1.587 1.224
N -1.034 2.356 2.081
C 0.529 -0.186 0.418
C 0.990 -0.962 -0.785
F 2.065 -1.696 -0.510
F 1.302 -0.149 -1.801
F 0.040 -1.800 -1.242
H -0.616 1.189 -0.786
H -1.807 -0.800 -0.645
H 0.348 -0.879 1.236
H 1.342 0.483 0.695

Saddle point (Å), 289 kJ/mol above the start
C -0.631 0.570 0.093
O -1.658 -0.637 0.708
C -0.965 1.725 0.898
N -1.196 2.667 1.526
C 0.605 -0.121 0.366
C 1.283 -0.706 -0.809
F 2.196 -1.614 -0.457
F 1.921 0.189 -1.592
F 0.391 -1.321 -1.626
H -0.972 0.654 -0.933
H -2.093 -1.106 -0.022
H -0.570 -1.012 0.839
H 1.261 0.289 1.119

Product (Å), 34 kJ/mol from the start
C -0.099 0.641 0.494
O -2.555 -1.352 -0.229
C -0.671 1.644 1.338
N -1.159 2.443 2.021
C 1.189 0.679 0.154
C 1.801 -0.361 -0.726
F 2.844 -0.940 -0.119
F 2.260 0.187 -1.857
F 0.943 -1.322 -1.060
H -0.765 -0.140 0.149
H -3.451 -1.052 -0.387
H -2.624 -2.304 -0.158
H 1.861 1.455 0.491

Bond lengths, start to saddle to product (Å; atoms in order): C1–O2 1.41, 1.70, 3.24; C5–H12 1.09, 1.55, 4.85; O2–H12 2.62, 1.16, 0.96


CCC1=NOC1(C)C → C=C(C)/C(CC)=N\O

Start (Å)
C -1.742 -1.574 1.562
C -1.342 -0.361 0.732
C 0.057 -0.448 0.251
N 0.925 -1.377 0.464
O 1.944 -0.718 -0.328
C 0.982 0.363 -0.597
C 1.466 1.668 -0.016
C 0.653 0.434 -2.068
H -1.096 -1.677 2.431
H -1.654 -2.487 0.976
H -2.770 -1.478 1.904
H -2.000 -0.257 -0.135
H -1.460 0.557 1.311
H 0.685 2.426 -0.091
H 1.741 1.540 1.029
H 2.336 2.017 -0.570
H 0.363 -0.546 -2.440
H -0.164 1.136 -2.238
H 1.525 0.780 -2.622

Saddle point (Å), 254 kJ/mol above the start
C -1.866 -1.386 1.534
C -1.454 -0.282 0.572
C -0.023 -0.384 0.166
N 0.828 -1.260 0.576
O 2.053 -0.849 0.052
C 0.728 0.596 -0.654
C 1.298 1.674 0.045
C 0.915 0.391 -2.113
H -1.268 -1.350 2.442
H -1.716 -2.365 1.085
H -2.916 -1.281 1.800
H -2.083 -0.306 -0.322
H -1.616 0.700 1.026
H 0.880 1.936 1.008
H 2.038 0.647 0.275
H 1.833 2.440 -0.498
H 0.877 -0.663 -2.369
H 0.094 0.912 -2.615
H 1.850 0.828 -2.455

Product (Å), -2 kJ/mol from the start
C -1.926 -1.390 1.300
C -1.359 -0.225 0.506
C 0.132 -0.265 0.315
N 0.791 -1.204 0.884
O 2.168 -1.201 0.695
C 0.751 0.779 -0.551
C 1.378 1.829 -0.014
C 0.642 0.553 -2.031
H -1.472 -1.447 2.286
H -1.730 -2.335 0.798
H -3.002 -1.273 1.414
H -1.827 -0.175 -0.481
H -1.601 0.724 0.993
H 1.443 1.953 1.058
H 2.403 -0.371 0.249
H 1.827 2.590 -0.639
H 1.145 -0.374 -2.310
H -0.401 0.454 -2.333
H 1.088 1.376 -2.586

Bond lengths, start to saddle to product (Å; atoms in order): O5–C6 1.47, 2.08, 2.73; C7–H15 1.09, 1.29, 2.44; O5–H15 2.64, 1.51, 0.97


CC([SiH3])(CN)N=S → C/C(CN[SiH3])=N/S

Start (Å)
C -0.271 1.867 0.135
C -0.090 0.406 -0.289
Si -1.670 -0.574 0.197
C 1.113 -0.233 0.397
N 0.982 -1.687 0.450
N -0.127 0.380 -1.732
S 0.845 -0.539 -2.568
H -0.497 1.936 1.199
H 0.649 2.425 -0.055
H -1.076 2.332 -0.429
H -2.818 0.296 -0.134
H -1.794 -1.838 -0.540
H -1.633 -0.776 1.656
H 1.141 0.138 1.421
H 2.026 0.111 -0.109
H 1.269 -2.089 -0.433
H 1.579 -2.075 1.167

Saddle point (Å), 49 kJ/mol above the start
C -0.302 1.991 0.200
C 0.143 0.660 -0.353
Si -1.310 -0.887 0.232
C 1.192 -0.149 0.366
N 0.592 -1.504 0.277
N 0.029 0.534 -1.698
S 0.859 -0.554 -2.575
H -0.539 1.923 1.263
H 0.480 2.743 0.072
H -1.184 2.327 -0.340
H -2.393 -0.094 -0.402
H -1.752 -2.277 -0.046
H -1.348 -0.619 1.685
H 1.287 0.138 1.409
H 2.158 -0.117 -0.142
H 0.868 -1.888 -0.633
H 0.849 -2.148 1.017

Product (Å), -116 kJ/mol from the start
C -0.122 2.158 0.254
C 0.351 0.934 -0.472
Si -1.401 -1.441 0.620
C 1.075 -0.118 0.338
N 0.310 -1.358 0.445
N 0.141 0.875 -1.733
S 0.605 -0.418 -2.702
H -0.836 1.885 1.034
H 0.716 2.653 0.748
H -0.593 2.846 -0.439
H -2.055 -0.913 -0.590
H -1.711 -2.868 0.813
H -1.920 -0.673 1.777
H 1.309 0.304 1.320
H 2.024 -0.322 -0.169
H 0.897 -1.369 -1.795
H 0.839 -2.095 0.885

Changing bonds at start, saddle and product (Å; atoms numbered as listed): C2–Si3 1.92, 2.20, 3.15; N5–H16 1.01, 1.03, 2.32; Si3–N5 2.89, 2.00, 1.72; S7–H16 2.67, 2.36, 1.35